Computed reactions and their energies (gas phase, no zero-point energy; closed-shell steps only; from a machine-learned potential, ±1.3 kJ/mol)

reaction, reaction energy (kJ/mol)
CCCC(C)=C1CC1>>C=C(C)C(=C)CCC,-78
CCCC(C)=C1CC1>>CC=C=C(C)CCC,-24